Easiest reactions found, calculated (gas phase, no zero-point energy; relative to separate molecules; products apart, ions in contact; closed-shell steps only; from a machine-learned potential)

{"reactant": "CCC(Cl)/C(C)=N/C=O", "reactions_kj_mol": [{"product": "C=C(/N=C\\O)C(Cl)CC", "barrier": 134, "reaction_energy": 28, "error": 3, "type": "[1,5] hydrogen shift"}, {"product": "C[C@H]1[C@H](Cl)[C@]1(C)/N=C\\O", "barrier": 207, "reaction_energy": 80, "error": 3}, {"product": "C/C=C/C(C)=N/C=O.Cl", "barrier": 247, "reaction_energy": 60, "error": 3, "type": "loss of hydrogen chloride"}, {"product": "CC/C(Cl)=C(/C)NC=O", "barrier": 270, "reaction_energy": -19, "error": 3, "type": "[1,3] hydrogen shift"}, {"product": "CC[C@H](Cl)[C@H]1COC=N1", "barrier": 285, "reaction_energy": -8, "error": 3}, {"product": "CCC(Cl)C(C)=N.[C-]#[O+]", "barrier": 327, "reaction_energy": 11, "error": 3, "type": "loss of carbon monoxide"}]}
{"reactant": "N=C(CN)CBr", "reactions_kj_mol": [{"product": "N=C1C[NH2+]C1.[Br-]", "barrier": 261, "reaction_energy": 76, "error": 2, "type": "loss of bromide"}, {"product": "N/C=C(/N)CBr", "barrier": 279, "reaction_energy": 8, "error": 2, "type": "[1,3] hydrogen shift"}, {"product": "Br.NCC1=NC1", "barrier": 298, "reaction_energy": 178, "error": 3, "type": "loss of hydrogen bromide"}, {"product": "NC/C(N)=C\\Br", "barrier": 373, "reaction_energy": 16, "error": 2, "type": "[1,3] hydrogen shift"}, {"product": "CBr.N#CCN", "barrier": 416, "reaction_energy": 34, "error": 2, "type": "loss of bromomethane"}, {"product": "CN.N#CCBr", "barrier": 430, "reaction_energy": 59, "error": 2, "type": "loss of methylamine"}, {"product": "C=N.N=CCBr", "barrier": 459, "reaction_energy": 114, "error": 2}]}
{"reactant": "FC1=CC(Cl)O1.OC1=COCC1", "reactions_kj_mol": [{"product": "O=C1CCO[C@H]1[C@@]1(F)C[C@@H](Cl)O1", "barrier": 67, "reaction_energy": -233, "error": 4, "type": "addition"}, {"product": "O=C1CCO[C@H]1[C@@H]1[C@@H](Cl)O[C@H]1F", "barrier": 129, "reaction_energy": -218, "error": 4, "type": "addition"}, {"product": "F[C@]1(OC2=COCC2)C[C@@H](Cl)O1", "barrier": 162, "reaction_energy": -168, "error": 4, "type": "addition"}]}